Easiest reactions found, calculated (gas phase, no zero-point energy; reactants and products apart; machine-learned potential)

# Br.CC(C)(C)C1C=CCC1

| product | reaction energy (eV) | barrier (eV) |
|---|---|---|
| CC(C)(C)[C@H]1CCC[C@@H]1Br | -0.87 ± 0.03 | 1.37 ± 0.03 |
| CC(C)(C)[C@H]1CC[C@H](Br)C1 | -0.89 ± 0.03 | 1.41 ± 0.03 |

# COC/C(OC)=C(\C)O

| product | reaction energy (eV) | barrier (eV) |
|---|---|---|
| C=C(OC)C(C)O.C=O | +0.45 ± 0.02 | 2.08 ± 0.02 |
| C=C(OC)C(C)(O)OC | -0.31 ± 0.02 | 2.64 ± 0.02 |
| COCC(OC)C(C)=O | -0.29 ± 0.02 | 3.07 ± 0.02 |
| CO.COC=C=C(C)O | +1.23 ± 0.02 | 3.62 ± 0.02 |